Substituent effects on [R]CS with vinyl alcohol (addition), calculated (gas phase, electronic energies; relative to separate molecules; lowest routes found)

R = propargyl: C#CCCS.C=CO → C#CCCSC(C)O

barrier, kcal/mol
C=CO.SCCl → CC(O)SCCl: 41.4 ± 0.4
C=CO.Fc1ccc(CS)cc1 → CC(O)SCc1ccc(F)cc1: 40.5 ± 0.8
C=CO.CN(C)CS → CC(O)SCN(C)C: 47.1 ± 0.6
C=CO.OCCCS → CC(O)SCCCO: 44.1 ± 0.6
C=CO.CCCS → CCCSC(C)O: 40.7 ± 0.5
C=CO.COCCS → COCCSC(C)O: 42.8 ± 0.6
C=CO.N#Cc1ccc(CS)cc1 → CC(O)SCc1ccc(C#N)cc1: 37.6 ± 0.9
C=CO.SCBr → CC(O)SCBr: 40.1 ± 0.4
C=CO.SCC1CC1 → CC(O)SCC1CC1: 43.4 ± 0.6
C=CO.N#CCCS → CC(O)SCCC#N: 42.6 ± 0.6
C=CO.CC(=O)OCS → CC(=O)OCSC(C)O: 40.6 ± 0.6
C=CO.N#CCS → CC(O)SCC#N: 39.3 ± 0.5
C#CCCS.C=CO → C#CCCSC(C)O: 36.6 ± 0.6
C=CO.CS → CSC(C)O: 40.4 ± 0.4
C=CO.CC(C)CS → CC(C)CSC(C)O: 40.5 ± 0.6